Calculated start, saddle point and product (gas phase, electronic energies; from a machine-learned potential, ±3 kJ/mol)

CCC[C@H](C)S[C@H](O)C(=O)O → CCCC(C)S.O=CC(=O)O

Start (Å)
C 0.35 2.49 2.61
C 0.39 1.65 1.33
C -0.37 0.35 1.48
C -0.43 -0.50 0.21
C -1.45 -1.62 0.33
S 1.23 -1.17 -0.14
C 1.38 -0.91 -1.92
O 1.33 0.44 -2.30
C 0.32 -1.68 -2.69
O 0.45 -2.83 -3.01
O -0.78 -0.96 -2.93
H 0.90 3.42 2.49
H 0.79 1.94 3.44
H -0.67 2.73 2.88
H 1.43 1.44 1.07
H -0.03 2.23 0.50
H 0.05 -0.25 2.29
H -1.40 0.57 1.77
H -0.68 0.14 -0.64
H -1.47 -2.25 -0.56
H -2.44 -1.21 0.49
H -1.20 -2.26 1.18
H 2.33 -1.38 -2.17
H 1.90 0.92 -1.70
H -1.38 -1.55 -3.40

Saddle point (Å), 203 kJ/mol above the start
C 0.22 2.60 2.54
C 0.39 1.73 1.31
C -0.34 0.40 1.45
C -0.33 -0.48 0.21
C -1.21 -1.71 0.37
S 1.38 -1.02 -0.14
C 1.40 -0.95 -2.23
O 1.52 0.34 -2.31
C 0.15 -1.64 -2.76
O 0.11 -2.82 -3.00
O -0.88 -0.80 -2.95
H 0.75 3.55 2.43
H 0.61 2.10 3.43
H -0.83 2.83 2.72
H 1.45 1.55 1.13
H 0.02 2.25 0.42
H 0.05 -0.16 2.30
H -1.40 0.60 1.68
H -0.63 0.11 -0.66
H -1.17 -2.36 -0.49
H -2.25 -1.39 0.51
H -0.91 -2.28 1.25
H 2.26 -1.61 -2.38
H 1.78 0.23 -0.93
H -1.60 -1.34 -3.31

Product (Å), +54 kJ/mol from the start
C 0.08 2.60 2.70
C 0.37 1.72 1.49
C -0.38 0.40 1.56
C -0.25 -0.48 0.32
C -1.12 -1.72 0.42
S 1.45 -1.08 0.05
C 1.45 -0.81 -3.15
O 1.50 0.37 -3.32
C 0.14 -1.59 -3.08
O 0.11 -2.79 -3.13
O -0.93 -0.80 -3.00
H 0.63 3.54 2.65
H 0.38 2.09 3.62
H -0.98 2.83 2.78
H 1.44 1.53 1.43
H 0.08 2.25 0.58
H -0.05 -0.17 2.43
H -1.45 0.60 1.69
H -0.53 0.10 -0.57
H -1.03 -2.35 -0.46
H -2.17 -1.43 0.52
H -0.85 -2.31 1.29
H 2.33 -1.47 -3.09
H 2.04 0.10 -0.16
H -1.70 -1.38 -2.99

Changing bonds at start, saddle and product (Å; atoms numbered as listed): S6-C7 1.81, 2.10, 3.21; O8-H24 0.96, 1.41, 3.22; S6-H24 2.70, 1.54, 1.34


COCCN(C)N → C/N=C/COC.N (loss of ammonia)

Start (Å)
C 2.59 -0.31 -1.36
O 1.30 0.14 -0.99
C 1.15 0.18 0.41
C -0.24 0.63 0.77
N -1.26 -0.36 0.47
C -2.50 -0.00 1.15
N -1.56 -0.27 -0.96
H 3.36 0.35 -0.96
H 2.64 -0.30 -2.45
H 2.77 -1.33 -1.00
H 1.88 0.89 0.83
H 1.34 -0.81 0.84
H -0.26 0.80 1.85
H -0.47 1.59 0.27
H -2.84 1.00 0.87
H -3.28 -0.71 0.88
H -2.34 -0.05 2.23
H -0.66 -0.32 -1.42
H -2.02 -1.14 -1.18

Saddle point (Å), 270 kJ/mol above the start
C 2.27 -0.97 -1.38
O 1.07 -0.37 -0.94
C 1.16 0.03 0.41
C -0.21 0.42 0.89
N -1.04 -0.71 1.12
C -2.33 -0.34 1.64
N -1.55 1.26 -1.70
H 3.11 -0.28 -1.28
H 2.14 -1.23 -2.42
H 2.49 -1.87 -0.81
H 1.86 0.88 0.50
H 1.54 -0.79 1.03
H -0.15 1.06 1.79
H -0.70 1.06 0.12
H -2.59 0.71 1.46
H -3.10 -0.98 1.20
H -2.34 -0.52 2.72
H -0.87 0.53 -1.92
H -1.16 2.08 -2.18

Product (Å), -64 kJ/mol from the start
C 2.06 -0.51 -1.39
O 0.91 -0.08 -0.69
C 0.92 -0.53 0.65
C -0.33 -0.04 1.31
N -0.85 -0.69 2.27
C -2.05 -0.13 2.86
N -0.60 1.07 -3.18
H 2.97 -0.12 -0.92
H 1.98 -0.13 -2.41
H 2.11 -1.60 -1.41
H 1.80 -0.13 1.17
H 0.97 -1.62 0.70
H -0.74 0.89 0.92
H -1.55 0.73 -3.26
H -2.39 0.79 2.37
H -2.84 -0.87 2.82
H -1.86 0.08 3.91
H -0.26 0.81 -2.26
H -0.65 2.08 -3.20

Bond lengths, start to saddle to product (Å; atoms in order): C4-H14 1.10, 1.11, 4.79; N5-N7 1.46, 3.48, 5.73; N7-H14 2.48, 2.02, 1.01


C=C/C(=C\C)CC(C)C → C=C(C)C.CC=C=CC

Start (Å)
C 2.60 0.25 0.85
C 1.37 0.75 1.00
C 0.35 0.87 -0.05
C 0.60 1.28 -1.31
C 1.90 1.73 -1.88
C -1.05 0.51 0.38
C -1.23 -0.96 0.76
C -0.93 -1.87 -0.42
C -2.65 -1.19 1.27
H 3.29 0.20 1.69
H 2.95 -0.14 -0.10
H 1.06 1.08 1.99
H -0.26 1.32 -1.98
H 2.37 0.93 -2.47
H 2.60 2.02 -1.11
H 1.75 2.57 -2.56
H -1.31 1.13 1.25
H -1.75 0.76 -0.41
H -0.53 -1.20 1.57
H -1.07 -2.92 -0.15
H 0.09 -1.74 -0.78
H -1.61 -1.65 -1.25
H -2.80 -2.23 1.57
H -3.37 -0.96 0.49
H -2.87 -0.55 2.13

Saddle point (Å), 279 kJ/mol above the start
C 1.41 -0.62 1.16
C 1.19 0.79 0.86
C 0.49 1.06 -0.31
C 0.70 1.72 -1.44
C 2.01 2.37 -1.81
C -1.20 0.28 -0.31
C -1.35 -0.96 0.34
C -1.32 -2.24 -0.43
C -1.84 -0.97 1.76
H 1.82 -0.82 2.15
H 1.99 -1.14 0.40
H 1.17 1.51 1.67
H -0.10 1.79 -2.17
H 2.45 1.89 -2.68
H 2.71 2.30 -0.99
H 1.86 3.42 -2.06
H -1.72 1.11 0.15
H -1.32 0.24 -1.38
H 0.38 -1.09 1.06
H -0.84 -3.05 0.14
H -0.78 -2.12 -1.37
H -2.33 -2.58 -0.67
H -1.63 -1.92 2.25
H -2.91 -0.79 1.81
H -1.35 -0.18 2.34

Product (Å), +133 kJ/mol from the start
C 1.33 -0.31 1.59
C 1.26 1.18 1.38
C 1.35 1.76 0.22
C 1.45 2.33 -0.96
C 2.75 2.76 -1.58
C -1.56 -0.27 -0.82
C -1.92 -1.37 -0.16
C -1.93 -2.72 -0.82
C -2.31 -1.35 1.28
H 2.16 -0.57 2.25
H 1.45 -0.82 0.64
H 1.13 1.80 2.26
H 0.55 2.49 -1.54
H 2.93 2.24 -2.52
H 3.59 2.56 -0.91
H 2.74 3.83 -1.80
H -1.53 0.70 -0.32
H -1.27 -0.30 -1.86
H 0.41 -0.67 2.06
H -1.22 -3.39 -0.33
H -1.67 -2.66 -1.87
H -2.92 -3.18 -0.73
H -1.66 -1.99 1.87
H -3.33 -1.73 1.41
H -2.27 -0.34 1.69

Changing bonds at start, saddle and product (Å; atoms numbered as listed): C3-C6 1.51, 1.86, 3.69; C7-H19 1.09, 1.87, 3.29; C1-H19 3.52, 1.14, 1.09